Computed reactions, easiest found (gas phase, no zero-point energy; reactants and products apart; closed-shell steps only; machine-learned potential)

reaction, barrier, reaction energy (kcal/mol)
NC(=O)c1ccc(C2CCC2)[nH]1>>N=C(O)c1ccc(C2CCC2)[nH]1  47 ± 1  +14 ± 1
NC(=O)c1ccc(C2CCC2)[nH]1>>N=C=O.c1c[nH]c(C2CCC2)c1  72 ± 1  +24 ± 1
NC(=O)c1ccc(C2CCC2)[nH]1>>C=C(CC)c1ccc(C(N)=O)[nH]1  80 ± 2  -8 ± 1
c1c[nH]c(C2CCC2)c1>>C1=CC(C2CCC2)N=C1  49 ± 1  +16 ± 1
c1c[nH]c(C2CCC2)c1>>C1=CC(C2CCC2)=NC1  49 ± 1  +12 ± 1
c1c[nH]c(C2CCC2)c1>>C1=C[C@]2(NC1)[C@H]1CC[C@H]12  88 ± 1  +37 ± 1
c1c[nH]c(C2CCC2)c1>>N=C/C=C\C=C1CCC1  98 ± 1  +29 ± 1
BC[C@H]1C2=NCC[C@@H]1CC2>>B1C[C@@H]2[C@H]3CC[C@@H]2N1CC3  11 ± 1  -61 ± 1
CNCC(C)=C=O>>C=C(C)C(=O)NC  38 ± 1  -27 ± 1
CNCC(C)=C=O>>C=[NH+]C/C(C)=C/[O-]  43 ± 1  +32 ± 1
CNCC(C)=C=O>>C=NC.CC#CO  49 ± 1  +49 ± 1
CNCC(C)=C=O>>CC1CN(C)C1=O  60 ± 1  -22 ± 1
CNCC(C)=C=O>>C=C(C)C=O.C=N  61 ± 1  +11 ± 1
CNCC(C)=C=O>>CC1=C(O)CNC1  73 ± 1  -12 ± 1
FCC1(S)CC1.SC1C=CN1>>FCC1(S[C@H]2CN[C@@H]2S)CC1  44 ± 1  -29 ± 1
FC(F)c1ccc[nH]1>>FC(F)C1=NCC=C1  51 ± 1  +15 ± 1
FC(F)c1ccc[nH]1>>FC(F)C1C=CC=N1  52 ± 1  +16 ± 1
FC(F)c1ccc[nH]1>>F.F/C=C1/C=CC=N1  57 ± 1  +31 ± 1
FC(F)c1ccc[nH]1>>FC(F)=C1C=CCN1  93 ± 1  +31 ± 1
C[C@]12C[SiH2][C@H]1CCO2>>C=C(C)C1CCO[SiH2]1  45 ± 1  -26 ± 1
C[C@]12C[SiH2][C@H]1CCO2>>C=[SiH2].CC1=CCCO1  57 ± 1  +46 ± 1
C[C@]12C[SiH2][C@H]1CCO2>>C=C[C@@H]1[SiH2]C[C@]1(C)O  84 ± 1  +9 ± 1
C[C@]12C[SiH2][C@H]1CCO2>>CC1=C[SiH2]CCCO1  106 ± 1  -5 ± 1
COC(OC(C)(C)C)C(C)=O>>C/C(O)=C\OC(C)(C)C.C=O  57 ± 1  +25 ± 1
COC(OC(C)(C)C)C(C)=O>>CO/C(OC(C)(C)C)=C(\C)O  76 ± 1  +8 ± 1
COC(OC(C)(C)C)C(C)=O>>CC(=O)C(C)(C)C.COC=O  84 ± 2  -9 ± 1
COC(OC(C)(C)C)C(C)=O>>C.CC(=O)C(=O)OC(C)(C)C  89 ± 2  -16 ± 1